Lowest calculated barriers found (gas phase, electronic energies; products apart)

product, barrier, reaction energy (kcal/mol)

C[C@H](SS)[C@](S)(Br)CF
Br.C/C(SS)=C(\S)CF	38 ± 1	+15 ± 1  (loss of hydrogen bromide)
Br.CC(SS)/C(S)=C/F	45 ± 1	+14 ± 1  (loss of hydrogen bromide)
Br.CC(SS)C(=S)CF	45 ± 1	+13 ± 1  (loss of hydrogen bromide)
C[C@@H](S)[C@@](Br)(CF)SS	65 ± 2	0 ± 1
C[C@H](SS)[C@H](S)[C@@H](F)Br	65 ± 1	-2 ± 1
C[C@H](SS)[C@@](F)(Br)CS	66 ± 1	-3 ± 1
CC(=S)C(S)(Br)CF.S	70 ± 1	+21 ± 1  (loss of hydrogen sulfide)